[1,3] shift of a group, calculated barrier and reaction energy (gas phase, no zero-point energy; closed-shell steps only)

(barrier, reaction energy; kcal/mol)
C#COOC(S)C=C>>C=CC(S)OC=C=O  3.0 ± 0.6  -79.5 ± 0.6
N#C[C@@]12OO[C@@H](C=C1O)S2>>N#CC1=C(O)[C@H]2S[C@H]2OO1  32.7 ± 2.1  -6.2 ± 0.7
C/C=C1/CC=C/C(=N/C)O1>>C/N=C1/C=CCC(=O)C1C  57.1 ± 0.7  -10.6 ± 0.7
FC(OC1=NC1)=C(Cl)Cl>>O=C(F)C(Cl)(Cl)C1=NC1  59.4 ± 0.7  -28.9 ± 0.6
CC(=O)C(F)Br>>C/C(=C\F)OBr  59.5 ± 2.0  +46.0 ± 0.4
C#CC(CS)(OC)OC>>COC=C=C(CS)OC  61.7 ± 0.6  -0.1 ± 0.6
CC(F)OC(Cl)=C(Cl)Cl>>CC(F)C(Cl)(Cl)C(=O)Cl  70.0 ± 0.6  -19.0 ± 0.6
CCO/C(=C(\Br)SBr)N(C)N>>CCO/C(=N\N)C(C)(Br)SBr  71.8 ± 0.8  -13.7 ± 0.8
C=C1O[C@@H](C)CC[C@@H]1F>>C[C@H]1CC[C@H](F)C(=O)C1  75.3 ± 2.1  -17.1 ± 0.6
ClC#CCCBr>>C=C=C(Cl)CBr  79.9 ± 2.0  -5.0 ± 0.4